Isomers by computed energy, kcal/mol (gas phase, electronic energies; best shapes found; machine-learned potential, ±0.5 kcal/mol)

C=C/C(C#N)=C(C)/C=C(/N)F < C=C/C(C#N)=C(C)\C=C(/N)F < C=CC(C#N)(C(=C)C)C(=N)F < C=C[C@@]1(C#N)C(N)=C[C@@]1(C)F < C=C[C@]1(C#N)C(C)=C[C@]1(N)F < C=C=CC(N)(F)/C(C#N)=C/C
0.0, 0.1, 9.5, 11.2, 12.8, 19.0

OOC1=CCCCC=C1F < OOC1=C(F)C=CCCC1 < OOC1=C(F)CCCC=C1
0.0, 0.8, 1.1

CS/C=N/N=O < CSC1N=NO1 < CSC1=[NH+][N-]O1
0.0, 4.8, 27.4

CC/C(C)=C\N < C=C(CC)CN < CCC1(N)CC1 < CCC1(C)CN1
0.0, 5.3, 9.5, 12.9

CC(Cl)C(=S)S < CC(Cl)=C(S)S < CS/C(S)=C/Cl < C[C@H]1S[C@]1(S)Cl < C/C=C(/S)SCl
0.0, 6.5, 9.3, 10.3, 11.3

CC1[C@@H](O)CSC[C@@H]1O < C[C@H]1[C@@H](O)CS[C@@H]1CO < CS[C@H](CO)[C@@H](C)C=O < CCC(CO)SCC=O < C/C(=C\CO)C(O)CS
0.0, 3.1, 14.7, 16.0, 25.2

C1=CN2N=CCC2C1 < C#CCC1CCN=N1 < C=C=CN1CCC=N1
0.0, 28.2, 32.2

CC/C(Cl)=C(\C)CC=O < C=C(C)C(Cl)(C=O)CC < C=C(CC=O)C(Cl)CC < C=C1C[C@H](O)[C@]1(Cl)CC
0.0, 1.2, 1.7, 13.3

C=C(F)/N=C/CC < C/C(F)=N/C1CC1 < CCC1CC(F)=N1 < C=C(F)N/C=C/C
0.0, 1.8, 2.3, 4.7

NC1CC=CN1 < C=C(N)/C=C\N < CC(C=N)C=N < N=CC/C=C/N < N=C[C@H]1C[C@@H]1N < N/C=C1/CC1N
0.0, 3.7, 7.5, 9.2, 16.7, 31.8